[3,3] sigmatropic shift, calculated barrier and reaction energy (gas phase, no zero-point energy; closed-shell steps only; machine-learned potential, ±0.6 kcal/mol)

barrier, reaction energy in kcal/mol
CC(=O)COC(F)=S → C=C(C)OSC(=O)F: 51, +10
C=CCCC(=O)Cl → C=CCOC(=C)Cl: 51, +30
C=NCOC#CF → C=NCC(F)=C=O: 16, -44
C=CC(CN=C=S)N=C → C=C/C=N\CC(=S)N=C: 45, +17
CC#CSC1C(C)=C1N → CC(=C=S)C1(N)C=C1C: 24, -7
C#C/C(C)=C\PC(C)C#CC → C#CC(C)(C=P)C(C)=C=CC: 31, +8
C=C(C)/C(=C\Cl)CC=O → C=COCC(C)=C=CCl: 60, +31
C/C=C(\C)OC(=C=C=O)CCl → CC(=O)C(C)C(=O)C#CCCl: 29, -11
C=NC1(C#CC)NC=CO1 → CC#CC1=NCC(C=N)O1: 52, -22
O=C(Cl)CCc1ccccc1 → C=C(Cl)OC1C=CC=CC1=C: 68, +60